Computed reactions, easiest found (gas phase, no zero-point energy; products apart; closed-shell steps only)

reaction, barrier, reaction energy (kJ/mol)
C/C=C(/F)CC=O>>C=CC(=C)F.C=O,269 ± 2,117 ± 2
C/C=C(/F)CC=O>>C[C@H]1OC=C[C@@H]1F,281 ± 2,-20 ± 2
C/C=C(/F)CC=O>>CC1OCC=C1F,314 ± 9,12 ± 2